Substituent effects on [R]CC(=O)F with dimethylborane (addition), calculated (electronic energies, gas phase; relative to separate molecules; lowest routes found; machine-learned potential, ±0.03 eV)

R = formyl: CBC.O=CCC(=O)F → CB(C)OC(F)CC=O

barrier, eV
CBC.O=C(F)CF → CB(C)OC(F)CF: 0.35
CBC.O=C(F)CCF → CB(C)OC(F)CCF: 0.43
CBC.O=C(F)COC(F)(F)F → CB(C)OC(F)COC(F)(F)F: 0.39
CBC.CN(C)CC(=O)F → CB(C)OC(F)CN(C)C: 0.37
CBC.O=CCC(=O)F → CB(C)OC(F)CC=O: 0.36
CBC.CC(=O)OCC(=O)F → CB(C)OC(F)COC(C)=O: 0.41
CBC.O=C(F)CS → CB(C)OC(F)CS: 0.30
CBC.NCCC(=O)F → CB(C)OC(F)CCN: 0.42
C=C(C)CC(=O)F.CBC → C=C(C)CC(F)OB(C)C: 0.34
CBC.O=C(F)C[SiH3] → CB(C)OC(F)C[SiH3]: 0.32
CBC.COCC(=O)F → COCC(F)OB(C)C: 0.37
CBC.O=C(F)CCCl → CB(C)OC(F)CCCl: 0.42
CBC.CC(=O)NCC(=O)F → CB(C)OC(F)CNC(C)=O: 0.37
CBC.CC#CCC(=O)F → CC#CCC(F)OB(C)C: 0.35
CBC.CC(=O)F → CB(C)OC(C)F: 0.34